Calculated start, saddle point and product (gas phase, no zero-point energy; ±1.8 kJ/mol)

CC(C=O)CCl → C=CC.O=CCl (loss of propene)

Start (Å)
C 1.44 0.07 0.07
C -0.02 -0.22 0.36
C -0.75 0.99 0.89
O -0.21 1.97 1.34
C -0.78 -0.82 -0.80
Cl -0.90 0.33 -2.17
H 1.96 -0.83 -0.23
H 1.93 0.49 0.95
H 1.53 0.81 -0.74
H -0.08 -0.97 1.17
H -1.86 0.92 0.87
H -1.80 -1.08 -0.53
H -0.28 -1.71 -1.18

Saddle point (Å), 237 kJ/mol above the start
C 1.49 -0.24 0.41
C 0.01 -0.53 0.37
C -0.83 1.16 0.38
O -0.09 2.03 0.65
C -0.59 -0.93 -0.81
Cl -1.52 1.20 -1.73
H 2.05 -1.16 0.60
H 1.72 0.47 1.20
H 1.82 0.18 -0.53
H -0.44 -0.88 1.29
H -1.84 0.93 0.71
H -1.58 -1.36 -0.83
H -0.04 -0.94 -1.74

Product (Å), 69 kJ/mol from the start
C 1.52 -0.49 0.50
C 0.16 -1.11 0.46
C -1.08 1.96 -0.08
O -0.11 2.45 0.38
C -0.57 -1.27 -0.65
Cl -1.55 2.13 -1.77
H 2.24 -1.17 0.94
H 1.51 0.42 1.10
H 1.85 -0.22 -0.51
H -0.26 -1.43 1.40
H -1.80 1.34 0.46
H -1.55 -1.72 -0.62
H -0.19 -0.96 -1.62

Changing bonds at start, saddle and product (Å; atoms numbered as listed): C2–C3 1.51, 1.88, 3.34; C5–Cl6 1.79, 2.50, 3.72; C3–Cl6 3.13, 2.22, 1.77